Computed reactions, easiest found (gas phase, electronic energies; reactants and products apart; ±0.6 kcal/mol)

reaction, barrier, reaction energy (kcal/mol)
O=N[C@H]1O[C@@H](S)OC(=S)S1 >> O=NC(O)SC(=S)OC=S  45.4  2.1
C=C(O)N(C)C.S=CN1OP1 >> CN(C)C(=O)CC(S)N1OP1  3.9  -44.0
C/C=C1/CC1OC(=O)F >> CC(OC(=O)F)C1=CC1  48.0  12.1
C/C=C1/CC1OC(=O)F >> C=C(C=O)C(C)C(=O)F  53.9  -28.0
C/C=C1/CC1OC(=O)F >> CC=C1C=C1.O=C(O)F  54.0  33.6
C/C=C1/CC1OC(=O)F >> C=CC1=CC1.O=C(O)F  67.1  25.7
O=C=C(O)Cl.[SiH3]CC1CC1 >> O/C(Cl)=C/O[SiH2]CC1CC1  15.3  -58.5
C=C(C)CC(C)(F)CO >> CC1(F)COC(C)(C)C1  53.0  -12.4
C=C(C)CC(C)(F)CO >> C=C(C)C/C(C)=C/O.F  62.9  13.6
C=C(C)CC(C)(F)CO >> C[C@H]1COC[C@](C)(F)C1  72.2  -11.4
C=C(C)CC(C)(F)CO >> C[C@H]1COC[C@@](C)(F)C1  72.5  -11.4
C=C(C)CC(C)(F)CO >> C=C(C)CCC(C)(O)F  102.5  -8.8
C=C(C)CC(C)(F)CO >> C.C=C(C)/C=C(\F)CO  119.9  22.5
C[C@H]1BC(=C=S)O[C@@H]1C >> BC(=C=S)OC(C)C=C  33.6  27.3
C[C@H]1BC(=C=S)O[C@@H]1C >> C=CC(C)BC(O)=C=S  60.4  11.6
C[C@H]1BC(=C=S)O[C@@H]1C >> CC1=[BH-]C(=C=S)[OH+]C1C  66.0  55.5
C[C@H]1BC(=C=S)O[C@@H]1C >> CC1=[O+]/C(=C/[S-])BC1C  70.0  8.7